Calculated barriers (gas phase, no zero-point energy; ±1.4 kJ/mol)

From C[C@@H](O)O[C@@H](O)C=O

| product | barrier (kJ/mol) |
|---|---|
| C[C@@H]1O[C@@H](O)[C@@H](O)O1 | 153 |
| CC=O.O=CC(O)O | 204 |
| CC(O)O.O=CC=O | 209 |
| C[C@@H](O)O[C@H]1O[C@H]1O | 226 |
| C=CO.O=CC(O)O | 241 |
| CC(O)OC=O.[C-]#[O+].[H][H] | 282 |